Computed activation energies (gas phase, no zero-point energy; closed-shell steps only; from a machine-learned potential)

product, barrier (kJ/mol)

Reactions of CS(=O)(=O)CC(=O)SCCl
CS(=O)(O)=CC(=O)SCCl	224 ± 3
CS(=O)(=O)/C=C(\O)SCCl	241 ± 3
C=S(=O)(O)CC(=O)SCCl	272 ± 3
C=S1(=O)CC(O)(SCCl)O1	302 ± 3

---

Reactions of CC(C)CC(=O)SC[Si](C)(C)C
CC(C)CC(=S)OC[Si](C)(C)C	259 ± 4
CC(C)/C=C(/O)SC[Si](C)(C)C	301 ± 4
CC(C)/C=C(\O)SC[Si](C)(C)C	311 ± 4
C=C(C)C.C[Si](C)(C)CS[C]O	358 ± 4
C=CC.CC(=O)SC[Si](C)(C)C	391 ± 9
C.C/C=C/C(=O)SC[Si](C)(C)C	427 ± 4

---

Reactions of CSC(=O)COC(C)=O
CSC1=COC(C)(O)O1	220 ± 3
C=C1OCC(O)(SC)O1	262 ± 3
CC(=O)OC=C=O.CS	284 ± 3
CS/C(O)=C\OC(C)=O	297 ± 3
C=C(O)OCC(=O)SC	315 ± 3
C=C=O.CSC(=O)CO	317 ± 3
CSC(=O)C=O.C[C]O	422 ± 3
C=S.CC(=O)OCC=O	512 ± 3

---

Reactions of O=C(CF)SCc1ccc(Cl)cc1
C=C1C=CC(Cl)=CC1OC(=S)CF	252 ± 4
FCSCc1ccc(Cl)cc1.[C-]#[O+]	391 ± 9